Isomers by computed energy, kcal/mol (electronic energies, gas phase; best shapes found)

C=C/C(C)=C(/C=O)OC < C=CC1COC=C1OC < C=C[C@H]1C[C@]1(C=O)OC < COC1=COCC12CC2 < C=C[C-]1C[OH+]C=C1OC
0.0, 7.8 ± 0.4, 11.2 ± 0.4, 12.9 ± 0.4, 72.5 ± 0.4

---

CC(C)[C@]1(N)[C@H](CS)C[Si@@H]1C < C[SiH2][C@](N)(C(C)C)[C@@]1(C)CS1 < C=C(CS)C(N)([SiH2]C)C(C)C < C[SiH2][C@]1(C(C)C)N[C@@]1(C)CS
0.0, 1.7 ± 0.8, 6.3 ± 0.8, 11.0 ± 0.8

---

COC1CC(=S)NN1 < COC(=[NH2+])CC(=N)[S-] < COC1CC(S)=NN1 < COC1C=C(S)NN1
0.0, 3.4 ± 0.6, 3.8 ± 0.6, 15.5 ± 0.6

---

C#C/C=C(/C)N < C#CCC(=C)N < C#C[CH-]C(=C)[NH3+]
0.0, 8.0 ± 0.4, 55.6 ± 0.4